[R]CCBr with hydroxide (substitution at carbon): computed barriers against R (electronic energies, gas phase; relative to the pair in contact; products in contact; lowest routes found; machine-learned potential)

R = 4-methoxyphenyl: COc1ccc(CCBr)cc1.[OH-] → COc1ccc(CCO)cc1.[Br-]

R,barrier / kcal/mol,reaction energy / kcal/mol
H,2.5 ± 0.4,-45.6 ± 0.4
dimethylamino,3.1 ± 0.6,-47.9 ± 0.6
4-methoxyphenyl,4.6 ± 0.9,-45.5 ± 0.9
ethynyl,4.7 ± 0.5,-47.6 ± 0.5
methylthio,4.9 ± 0.5,-44.0 ± 0.5
methoxy,5.2 ± 0.5,-47.8 ± 0.5